Computed reactions, easiest found (electronic energies, gas phase; relative to separate molecules; products apart, ions in contact; closed-shell steps only; from a machine-learned potential)

reaction, reaction energy, barrier (kJ/mol)
COBOC1CS1>>COBSCC=O,26 ± 2,103 ± 2
COBOC1CS1>>COBO/C=C/S,5 ± 2,214 ± 9
COBOC1CS1>>C=C(S)OBOC,6 ± 2,250 ± 9
CC1(C2=CC2)CC1=O>>CC1=C2CC2C(=O)C1,-123 ± 1,120 ± 2
CCNOCBr.N#C[C@@H]1O[C@H]1Br>>CC[NH+](OCBr)C(C#N)C=O.[Br-],-20 ± 4,101 ± 4
CCNOCBr.N#C[C@@H]1O[C@H]1Br>>CCN(OCBr)C(=N)[C@@H]1O[C@H]1Br,-64 ± 4,209 ± 4
C/C(F)=C(\N)Cl>>CC(F)=C=N.Cl,125 ± 2,218 ± 2
C/C(F)=C(\N)Cl>>CC(F)C(=N)Cl,-30 ± 2,273 ± 2
C/C(F)=C(\N)Cl>>C=C(F)C(=N)Cl.[H][H],128 ± 2,321 ± 2
C/C(F)=C(\N)Cl>>C=C=C(N)Cl.F,123 ± 2,332 ± 2
NC1=C(Cl)OC1O>>N/C(=C\O)C(=O)Cl,-167 ± 2,45 ± 2
NC1=C(Cl)OC1O>>N/C(=C/O)C(=O)Cl,-161 ± 2,76 ± 2
NC1=C(Cl)OC1O>>NC#CCl.O=CO,40 ± 2,227 ± 2
C=C(C)N(S)CCC>>C=CC.CC(C)=NS,42 ± 2,224 ± 2
C=C(C)N(S)CCC>>C=C(C)[NH+]([S-])CCC,48 ± 2,335 ± 2
C=C(C)N(S)CCC>>C=C(C)NS.C=CC,82 ± 2,343 ± 2
CC12O[B-]1(N)C2=[OH+]>>CC#CO.NB=O,93 ± 2,192 ± 2
CC12O[B-]1(N)C2=[OH+]>>CC1(C=O)OB1N,-27 ± 2,261 ± 2
CC12O[B-]1(N)C2=[OH+]>>C=C1OB(N)C1=O.[H][H],84 ± 2,276 ± 2
CC12O[B-]1(N)C2=[OH+]>>CC(=C=O)OBN,-14 ± 2,306 ± 2
CC12O[B-]1(N)C2=[OH+]>>C/C(=C\O)OB=N,45 ± 2,309 ± 2
C=C(C)NC(CC)SC>>CCC(N=C(C)C)SC,-14 ± 3,259 ± 3
C=C(C)NC(CC)SC>>C=C(C)/N=C\SC.CC,74 ± 3,449 ± 3
C=C(C)NC(CC)SC>>C=C(C)/N=C/SC.CC,63 ± 3,454 ± 3
C=C(C)NC(CC)SC>>CS[C@@H]1N[C@H](C)C[C@H]1C,-49 ± 3,471 ± 3
C[C@@H](CBr)[C@@]1(N)C=NCC1>>CC(CBr)C1=CN=CC1.N,44 ± 3,237 ± 3
C[C@@H](CBr)[C@@]1(N)C=NCC1>>C=CCBr.NC1=CNCC1,131 ± 3,250 ± 3
C[C@@H](CBr)[C@@]1(N)C=NCC1>>CC(CBr)C1=CCN=C1.N,37 ± 3,306 ± 3
C[C@@H](CBr)[C@@]1(N)C=NCC1>>C[C@@H](CBr)[C@]12CCN[C@H]1N2,61 ± 3,317 ± 3
C[C@@H](CBr)[C@@]1(N)C=NCC1>>CC/N=C\C(=N)C(C)CBr,65 ± 3,416 ± 3
CC1=NCC[C@@H]2C[C@H]12>>C=CC/C=C(/C)N=C,82 ± 2,200 ± 2
CC1=NCC[C@@H]2C[C@H]12>>CC1=CC(C)CC=N1,-29 ± 2,243 ± 3
CC1=NCC[C@@H]2C[C@H]12>>C=C1NCC[C@@H]2C[C@H]12,34 ± 2,274 ± 2
CC1=NCC[C@@H]2C[C@H]12>>C=C1CCCN=C1C,-31 ± 2,305 ± 9
C=N[C@@H](O)O[C@@H](C)CC>>C/N=C/O.CCC(C)=O,-19 ± 3,159 ± 3
C=N[C@@H](O)O[C@@H](C)CC>>C=NC=O.CCC(C)O,42 ± 3,179 ± 3
C=N[C@@H](O)O[C@@H](C)CC>>CCC(C)O/C=N/CO,-26 ± 3,245 ± 3
C=N[C@@H](O)O[C@@H](C)CC>>CCC(C)OC/N=C\O,-29 ± 3,267 ± 3
C=N[C@@H](O)O[C@@H](C)CC>>C/C=C/C.C=NC(O)O,62 ± 3,279 ± 3
C=C1[C@@H]2C(=S)[C@H]12.CSC(C)(O)Br>>C=C1[C@@H]2[C@H]1[C@]2(S)O[C@@](C)(Br)SC,-34 ± 4,130 ± 4
C=C1[C@@H]2C(=S)[C@H]12.CSC(C)(O)Br>>C=C(C=C=S)CCC(O)(Br)SC,-226 ± 4,159 ± 4